Calculated relative energies of isomers, kcal/mol (gas phase, no zero-point energy; best shapes found; from a machine-learned potential)

N/C=C\C(F)=C(\Cl)C(=O)F < N/C=C/C(F)=C(\Cl)C(=O)F < N[C@H]1C=C(F)[C@]1(Cl)C(=O)F < NC1C=C(F)OC(F)=C1Cl
0.0, 1.6 ± 0.7, 16.7 ± 0.7, 17.5 ± 0.7

COC(CC(=O)[O-])(Cc1ccncc1)OC < COC(=O)CC([O-])(Cc1ccncc1)OC < CO/C([O-])=C\C(O)(Cc1ccncc1)OC
0.0, 8.4 ± 1.1, 15.8 ± 1.1

OCCC[SiH2]O < CCC(O)[SiH2]O < OCCC(O)[SiH3]
0.0, 2.4 ± 0.4, 43.5 ± 0.4

C=CCCC(O)(CC(=C)[O-])OC < C=CCCC([O-])(CC(C)=O)OC < C=CCCC(O)(/C=C(\C)[O-])OC < [CH2-]/C=C\CC(O)(CC(C)=O)OC < C=CC[CH-]C(O)(CC(C)=O)OC < C=COC(C[CH2-])(CC(C)=O)OC < C=CCCC(C[C-]=O)(OC)OC
0.0, 3.0 ± 0.5, 9.8 ± 0.5, 21.2 ± 0.5, 41.6 ± 0.5, 56.2 ± 0.5, 57.4 ± 0.5

COC1=CC(C)(C)CO1 < COC(=C=C(C)C)CO < COC#CCC(C)(C)O < CCC(C)(O)C#COC < COC#CC(C)(C)CO < CO[C]C1OCC1(C)C
0.0, 25.7 ± 0.4, 33.5 ± 0.4, 35.8 ± 0.4, 36.8 ± 0.4, 66.3 ± 0.4

COC(C)([O-])CBr < COC(C)(O)[CH-]Br < [CH2-]C(O)(CBr)OC
0.0, 29.6 ± 0.5, 37.8 ± 0.5